Loss of hydrogen sulfide, calculated barrier and reaction energy (gas phase, no zero-point energy; products apart, ions in contact; closed-shell steps only; machine-learned potential, ±2 kJ/mol)

(barrier, reaction energy; kJ/mol)
C[C@]1(F)C[C@@](Cl)([C@H](P)S)S1 | C[C@]1(F)C[C@@](Cl)(C=P)S1.S | 256 | 90
C/C(Cl)=C1/OCC1S | C=C(Cl)C1=CCO1.S | 260 | 106
CC(S)C#CCCl | CC=C=C=CCl.S | 275 | 108
C[C@]1(S)CO[C@]1(C)Br | C=C1COC1(C)Br.S | 289 | 100
COCC(S)C=[OH+] | C/[O+]=C/C=C\O.S | 294 | -57
CC[C@H](CS)[C@@H](C)C(C)(C)Br | C=C(CC)C(C)C(C)(C)Br.S | 302 | 69